Easiest reactions found, calculated (electronic energies, gas phase; relative to separate molecules; products apart, ions in contact; closed-shell steps only)

reaction, barrier, reaction energy (kcal/mol)
CCC(Br)/C(=N/N)N(C)C>>C.CCC(Br)/C(N=N)=N\C  66.0 ± 2.1  22.3 ± 0.7
C=[N+](C)[O-].COc1ccc(C=N)cc1>>COc1ccc(C=N)c(CN(C)O)c1  40.1 ± 1.0  -18.8 ± 1.0
O=NS.S=NCN1CN1>>ON=S.S=NCN1CN1  6.7 ± 2.1  3.5 ± 2.1
O=NS.S=NCN1CN1>>O=N[S-].[SH+]=NCN1CN1  32.8 ± 2.1  8.7 ± 2.1
F.N=CC(F)F>>NC(F)C(F)F  33.7 ± 0.4  -17.2 ± 0.4
F.N=CC(F)F>>FCF.N=CF  80.8 ± 0.4  4.2 ± 0.4
COC=N>>CNC=O  56.6 ± 0.3  -15.9 ± 0.3
COC=N>>C#N.CO  67.5 ± 0.3  14.9 ± 0.3
COC=N>>CO.[C-]#[NH+]  77.7 ± 0.3  30.1 ± 0.3
COC=N>>C=N.C=O  91.5 ± 0.3  27.7 ± 0.3
S=C1NC2SSN=C=C12>>S=CNC(=S)C#CN=S  31.9 ± 2.1  12.3 ± 2.1
S=C1NC2SSN=C=C12>>N=CSSN=C=C=C=S  32.6 ± 0.6  -7.2 ± 0.7
S=C1NC2SSN=C=C12>>N#CC1C(N=C=S)S1=S  86.0 ± 0.7  -29.6 ± 0.6